Lowest calculated barriers found (electronic energies, gas phase; relative to separate molecules; closed-shell steps only; machine-learned potential, ±1.1 kcal/mol)

# Nc1ccc(COC(=O)/C=C/OC(F)(F)F)cc1
  N=C1C=CC(COC(=O)/C=C/OC(F)(F)F)=CC1   Ea = 81.7 kcal/mol; reaction energy 27.6 kcal/mol

---

# C#C/C(Br)=C\O.CC(N)(N)C=O
  CC(N)(N)[C@H]1OC=C=C(Br)[C@@H]1O   Ea = 41.6 kcal/mol; reaction energy 2.1 kcal/mol